[R]C1CS1 with formic acid: computed barriers against R (gas phase, no zero-point energy; relative to separate molecules; closed-shell steps only; lowest routes found; ±0.6 kcal/mol)

R = methoxy: COC1CS1.O=CO → COC(S)COC=O

barrier relative to R = H, reaction energy (kcal/mol)
R = methoxy, -1, -11
R = H, 0, -13
R = silyl, 0, -11
R = difluoromethyl, 0, -11
R = cyano, 2, -10
(R = H: 57 kcal/mol)